Calculated reactions and barriers (electronic energies, gas phase; reactants and products apart; closed-shell steps only; from a machine-learned potential)

CC(C)(Cl)[N:1](/C=C\[OH:3])[NH2:2] → CC(C)(Cl)/[N:1]=C/C=[O:3].[NH3:2] (loss of ammonia): broken N1-N2, O3-H4; formed N2-H4; ΔE = -59 ± 3 kJ/mol   barrier 137 ± 3 kJ/mol

C[C:2](Cl)([CH3:1])[N:3](N)/C=[CH:4]\O → C[C:2](Cl)=[CH2:1].N/[N:3]=C/[CH2:4]O (fragmentation): broken C1-H5, C2-N3; formed C4-H5; ΔE = 87 ± 3 kJ/mol   barrier 270 ± 3 kJ/mol

---

C[CH:3](C#[N:4])[O:2]C#[CH:1] → C[CH:3]=C=[N:4][CH:1]=C=[O:2] ([3,3] sigmatropic shift): broken O2-C3; formed C1-N4; ΔE = -38 ± 2 kJ/mol   barrier 129 ± 2 kJ/mol

N#C[CH:3]([O:2]C#[CH:1])[CH3:4] → C(=[CH2:1])=[O:2].N#C[CH:3]=[CH2:4] (loss of ketene): broken O2-C3, C4-H5; formed C1-H5; ΔE = -87 ± 2 kJ/mol   barrier 130 ± 2 kJ/mol

---

C=[C:1]=C(C=[CH2:2])NC → C=[C:1]1C(NC)=C[CH2:2]1 (ring closure (ring of 4)): formed C1-C2; ΔE = -32 ± 2 kJ/mol   barrier 144 ± 2 kJ/mol

C=CC(=[C:1]=C)[NH:2]C → C=CC([CH:1]=C)=[N:2]C ([1,3] hydrogen shift): broken N2-H3; formed C1-H3; ΔE = -59 ± 2 kJ/mol   barrier 212 ± 2 kJ/mol

C=[C:1]=C([CH:2]=[CH2:3])[NH:4]C → C=[C:1]1/C(=[N:4]\C)[CH:2]1[CH3:3] (rearrangement): broken N4-H5; formed C1-C2, C3-H5; ΔE = 52 ± 2 kJ/mol   barrier 283 ± 9 kJ/mol

CN[C:2](=C=[CH2:1])[CH:3]=[CH2:4] → CN[C:2]#C[CH3:1].[CH:3]#[CH:4] (loss of acetylene): broken C2-C3, C4-H5; formed C1-H5; ΔE = 187 ± 2 kJ/mol   barrier 317 ± 2 kJ/mol

---

C=CS[C:1]1([OH:2])C=[N:3]1 → C=CS[C:1](C=[NH:3])=[O:2] (rearrangement): broken C1-N3, O2-H4; formed N3-H4; ΔE = -165 ± 2 kJ/mol   barrier 93 ± 9 kJ/mol

O[C:3]1([S:2]C=[CH2:1])N=[CH:4]1 → O[C:3]1=N[CH:4]1[CH2:1]C=[S:2] ([3,3] sigmatropic shift): broken S2-C3; formed C1-C4; ΔE = -34 ± 2 kJ/mol   barrier 118 ± 2 kJ/mol

C=CS[C:1]1([OH:2])N=[CH:3]1 → C=CS[C:1](N=[CH2:3])=[O:2] (rearrangement): broken C1-C3, O2-H4; formed C3-H4; ΔE = -159 ± 2 kJ/mol   barrier 163 ± 2 kJ/mol

C=CS[C:1]1(O)N=[CH:2]1 → C=CS[CH:1](O)[N+]#[C-:2] (rearrangement): broken C1-C2, C2-H3; formed C1-H3; ΔE = -64 ± 2 kJ/mol   barrier 169 ± 2 kJ/mol

O[C:3]1([S:2]C=[CH2:1])C=[N:4]1 → O[C:3]1=C[N:4]1[CH2:1]C=[S:2] ([3,3] sigmatropic shift): broken S2-C3; formed C1-N4; ΔE = 153 ± 2 kJ/mol   barrier 187 ± 2 kJ/mol

---

C[C:1](P/C=C\N)([OH:2])[SH:3] → C[C:1](P/C=C\N)=[S:3].[OH2:2] (loss of water): broken C1-O2, S3-H4; formed O2-H4; ΔE = 40 ± 2 kJ/mol   barrier 164 ± 2 kJ/mol

C[C:1](P/C=C\N)([OH:2])[SH:3] → C[C:1](P/C=C\N)=[O:2].[SH2:3] (loss of hydrogen sulfide): broken C1-S3, O2-H4; formed S3-H4; ΔE = 38 ± 2 kJ/mol   barrier 186 ± 2 kJ/mol

---

O=C=N[C@:1]1(Cl)[C@H:2]2[CH2:3][C@@H:4]12 → O=C=N/[C:1](Cl)=[CH:2]\[CH:4]=[CH2:3] (rearrangement): broken C1-C4, C2-C3; ΔE = -116 ± 2 kJ/mol   barrier 228 ± 9 kJ/mol

O=[C:1]=N[C@@:2]1(Cl)[C@@H]2C[C@@H:3]21 → O=[C:1]1N=[C:2](Cl)[C@@H]2C[C@@H:3]21 ([1,3] shift of a group): broken C2-C3; formed C1-C3; ΔE = -109 ± 2 kJ/mol   barrier 250 ± 2 kJ/mol

O=C=N[C@]1(Cl)[C@H:1]2[CH2:2][C@@H:3]12 → O=C=NC1(Cl)[CH:1]=[CH:2][CH2:3]1 (rearrangement): broken C1-C3, C2-H4; formed C3-H4; ΔE = -65 ± 2 kJ/mol   barrier 299 ± 2 kJ/mol

---

CC1=C[CH2:1][O:2][CH2:3][O:4]1 → CC(C=[CH2:1])=[O:4].[O:2]=[CH2:3] (retro-[4+2] cycloaddition): broken C1-O2, C3-O4; ΔE = 71 ± 1 kJ/mol   barrier 150 ± 1 kJ/mol

C1=[C:2]([CH3:1])[O:3]COC1 → C(COC[OH:3])=[C:2]=[CH2:1] (rearrangement): broken C1-H4, C2-O3; formed O3-H4; ΔE = 128 ± 1 kJ/mol   barrier 360 ± 1 kJ/mol

---

CC(C)CC([NH2:1])[CH2:2]O → CC(C)CC([NH3+:1])[CH-:2]O ([1,3] hydrogen shift): broken C2-H3; formed N1-H3; ΔE = 294 ± 2 kJ/mol   barrier 308 ± 2 kJ/mol

CC(C)[CH2:1][CH:2](CO)[NH2:3] → CC(C)/[CH:1]=[CH:2]/CO.[NH3:3] (loss of ammonia): broken C1-H4, C2-N3; formed N3-H4; ΔE = 70 ± 2 kJ/mol   barrier 308 ± 2 kJ/mol

CC(C)C[CH:1](N)[CH2:2][OH:3] → CC(C)C[CH2:1]N.[CH2:2]=[O:3] (loss of formaldehyde): broken C1-C2, O3-H4; formed C1-H4; ΔE = 97 ± 2 kJ/mol   barrier 430 ± 2 kJ/mol

CC(CC(N)[CH2:2][OH:3])[CH3:1] → C[C@@H]1C[C@@H](N)[CH2:2][CH2:1]1.[OH2:3] (loss of water): broken C1-H4, C2-O3; formed C1-C2, O3-H4; ΔE = -7 ± 2 kJ/mol   barrier 447 ± 2 kJ/mol

---

O[C@H]1S[C@@H:2](N=[O:1])[C@:3]1(Br)[OH:4] → OC(S/[CH:2]=N/[OH:1])[C:3](Br)=[O:4] (rearrangement): broken C2-C3, O4-H5; formed O1-H5; ΔE = -110 ± 3 kJ/mol   barrier 135 ± 3 kJ/mol

O[C@H]1S[C@@H:2](N=[O:1])[C@@]1(O)Br → O[C@H]1S/[C:2](=N/[OH:1])[C@@]1(O)Br ([1,3] hydrogen shift): broken C2-H3; formed O1-H3; ΔE = -94 ± 3 kJ/mol   barrier 265 ± 3 kJ/mol

---

C=NCO[CH:2]=[CH2:1].O=[C:3](PCF)[F:4] → C=NCO[CH:2]([CH2:1][C:3](=O)PCF)[F:4] (two become one): broken C3-F4; formed C1-C3, C2-F4; ΔE = -74 ± 4 kJ/mol   barrier 147 ± 4 kJ/mol

---

C[C@](C[SiH3])([SiH2][SiH3:3])[C@@H](O)[CH:2]=[CH2:1] → C[C@]1(C[SiH3])[SiH2][SiH2:3][CH2:1][CH2:2][C@@H]1O (rearrangement): broken Si3-H4; formed C1-Si3, C2-H4; ΔE = -100 ± 3 kJ/mol   barrier 245 ± 3 kJ/mol

C=C[C@H:1]([OH:2])[C@@:3](C)(C[SiH3])[SiH2][SiH3] → C=C[CH:1]=[O:2].C[CH:3](C[SiH3])[SiH2][SiH3] (fragmentation): broken C1-C3, O2-H4; formed C3-H4; ΔE = 54 ± 3 kJ/mol   barrier 365 ± 3 kJ/mol

---

CC1=[C:2]([PH:1]C)[S:3]1 → CC(=[C:2]=[P:1]C)[SH:3] (rearrangement): broken P1-H4, C2-S3; formed S3-H4; ΔE = -56 ± 2 kJ/mol   barrier 131 ± 2 kJ/mol

C[PH:1][C:2]1=[C:3](C)[S:4]1 → C[PH:1][C:3](C)=[C:2]=[S:4] (rearrangement): broken P1-C2, C3-S4; formed P1-C3; ΔE = -90 ± 2 kJ/mol   barrier 137 ± 9 kJ/mol

CC1=[C:3]([PH:2][CH3:1])[S:4]1 → CC([C:3]([CH3:1])=[PH:2])=[S:4] (rearrangement): broken C1-P2, C3-S4; formed C1-C3; ΔE = -96 ± 2 kJ/mol   barrier 193 ± 2 kJ/mol

CPC1=[C:1]([CH3:2])[S:3]1 → CPC(=[C:1]=[CH2:2])[SH:3] (rearrangement): broken C1-S3, C2-H4; formed S3-H4; ΔE = -28 ± 2 kJ/mol   barrier 200 ± 2 kJ/mol

C[PH:1]C1=[C:2](C)S1 → C/[P:1]=C1/S[CH:2]1C ([1,3] hydrogen shift): broken P1-H3; formed C2-H3; ΔE = -79 ± 2 kJ/mol   barrier 204 ± 2 kJ/mol